Reactions found by calculation (gas phase, electronic energies; products apart; closed-shell steps only)

reactant: C(=[C:3]1CNN[CH:2]1[CH3:1])=[NH:4]
product: C(#[C:3]CNN[CH:2]=[CH2:1])[NH2:4]
bonds: broken C1-H5, C2-C3; formed N4-H5
barrier: 250 ± 2 kJ/mol
reaction energy: 125 ± 2 kJ/mol

reactant: CC1N[NH:1]C[C:2]1=C=N
product: C[C@H]1N[N-:1]C[C@H:2]1C#[NH+]
bonds: broken N1-H3; formed C2-H3
barrier: 283 ± 2 kJ/mol
reaction energy: 150 ± 9 kJ/mol

reactant: C[CH:1]1[NH:2]NC[C:3]1=C=N
product: C/[CH:1]=[N:2]\NC[CH:3]=C=N
bonds: broken C1-C3, N2-H4; formed C3-H4
barrier: 307 ± 3 kJ/mol
reaction energy: 26 ± 2 kJ/mol

reactant: CC1C(=C=N)[CH2:2]N[NH:1]1
product: CC1C([C-]=N)=[CH:2]N[NH2+:1]1
bonds: broken C2-H3; formed N1-H3
barrier: 316 ± 2 kJ/mol
reaction energy: 294 ± 2 kJ/mol

reactant: C(=C1CNN[CH:2]1[CH3:1])=[NH:3]
product: C(C1=[CH:2]NNC1)#[N:3].[CH4:1]
bonds: broken C1-C2, N3-H4; formed C1-H4
barrier: 337 ± 2 kJ/mol
reaction energy: -35 ± 2 kJ/mol